Lowest calculated barriers found (gas phase, no zero-point energy; reactants and products apart; from a machine-learned potential)

# OC1=CN(C2CN=C2F)O1
1. O=C(O)/C=N/C1CN=C1F; Ea = 56 ± 3 kJ/mol, ΔE = -304 ± 3 kJ/mol
2. O=C(O)/C=N\C1CN=C1F; Ea = 63 ± 9 kJ/mol, ΔE = -299 ± 3 kJ/mol

# C/C(=C/N[O-])[S+]=O.C[C@]1(O)O[C@H]1S
1. CC(=S=O)C1NO[SH+][CH-]C(C)(O)O1; Ea = 173 ± 4 kJ/mol, ΔE = 76 ± 4 kJ/mol

# C/C(=N/CO)C1(C)CN1S
1. C=[N+](S)[C-](C)/C(C)=N\CO; Ea = 166 ± 3 kJ/mol, ΔE = 97 ± 3 kJ/mol

# CO/C(O)=C(\O)SC
1. CO/C([O-])=C(\O)[SH+]C; Ea = 109 ± 2 kJ/mol, ΔE = 101 ± 2 kJ/mol
2. CO.CSC(O)=C=O; Ea = 195 ± 2 kJ/mol, ΔE = 134 ± 2 kJ/mol
3. CO/C(O)=C(\[O-])[SH+]C; Ea = 214 ± 2 kJ/mol, ΔE = 157 ± 2 kJ/mol
4. C.COC(=O)C(O)=S; Ea = 223 ± 2 kJ/mol, ΔE = -79 ± 2 kJ/mol